Calculated reactions and barriers (electronic energies, gas phase; machine-learned potential, ±2 kcal/mol)

BrC(=C=C[O-:2])N=[NH2+:1]>>BrC(=C=C[OH:2])N=[NH:1]
broken N1–H3; formed O2–H3
reaction energy -25.1 kcal/mol; barrier 0.4 kcal/mol

[NH2+]=NC(Br)=[C:1]=[CH:2][O-]>>N/N=C(/Br)[CH:1]=[C:2]=O
broken C2–H3; formed C1–H3
reaction energy -61.0 kcal/mol; barrier 5.3 kcal/mol